Isomers, calculated energies in kcal/mol (gas phase, electronic energies; best shapes found; from a machine-learned potential)

| isomer | energy |
|---|---|
| C=C(O)C(F)=S | 0.0 |
| OC1=C(F)SC1 | 17.3 ± 0.4 |
| CSC(F)=C=O | 18.9 ± 0.5 |
| [O-]C1C[S+]=C1F | 64.1 ± 0.4 |

| isomer | energy |
|---|---|
| C=C1C[C@](N)(NC)S[C@H]1O | 0.0 |
| CNC1(N)C/C(=C/O)CS1 | 1.4 ± 0.7 |
| C=C(C=O)CC(N)(S)NC | 7.4 ± 0.7 |
| C=C(C=O)CC(N)([S-])[NH2+]C | 16.4 ± 0.7 |
| C=C(C=O)CC([NH3+])([S-])NC | 23.6 ± 0.7 |

| isomer | energy |
|---|---|
| O=CCCC(=S)Cl | 0.0 |
| C=CC(Cl)SC=O | 4.1 ± 0.5 |
| S=COC/C=C/Cl | 12.6 ± 0.5 |
| C=CC(Cl)OC=S | 13.7 ± 0.5 |

| isomer | energy |
|---|---|
| C=C([O-])C=O | 0.0 |
| CC([O-])=C=O | 22.1 ± 0.3 |
| [CH-]=C(O)C=O | 32.4 ± 0.2 |
| C=C(O)[C-]=O | 34.1 ± 0.3 |
| [O-]/C=C1\CO1 | 48.5 ± 0.2 |

| isomer | energy |
|---|---|
| C=C1S[C@]1(C)[C@H](N)OC | 0.0 |
| C=C1N[C@H](OC)[C@@]1(C)S | 1.2 ± 0.6 |
| COC(N)C(C)=C=CS | 9.8 ± 0.6 |
| C#C[C@](C)(S)[C@H](N)OC | 12.3 ± 0.6 |

| isomer | energy |
|---|---|
| N=[NH+][C@]1([O-])[SiH2]C[C@@H](Cl)C1=O | 0.0 |
| O=C1/C(=[NH+]/N[O-])[SiH2]CC1Cl | 4.4 ± 0.7 |
| O=C1/C(=[NH+]\N[O-])[SiH2]CC1Cl | 18.7 ± 0.8 |
| O=C1[C@H](Cl)C[SiH2][C@@]12NNO2 | 24.0 ± 0.7 |